Calculated start, saddle point and product (electronic energies, gas phase; from a machine-learned potential, ±0.7 kcal/mol)

C=C1O[C@@H](C)C[C@H](C)N1C → C=CCC(C)N(C)C(C)=O

Start (Å)
C 1.81 0.11 1.99
C 1.28 0.15 0.76
O 1.87 -0.61 -0.22
C 0.97 -1.40 -1.00
C 0.42 -2.55 -0.18
C -0.09 -0.49 -1.58
C -0.79 0.32 -0.50
C -1.72 1.33 -1.14
N 0.24 0.98 0.33
C -0.29 1.83 1.37
H 2.67 -0.52 2.15
H 1.44 0.72 2.80
H 1.59 -1.79 -1.80
H -0.17 -2.20 0.66
H 1.24 -3.15 0.21
H -0.21 -3.19 -0.81
H -0.83 -1.07 -2.13
H 0.38 0.20 -2.28
H -1.39 -0.35 0.13
H -2.36 0.82 -1.86
H -1.15 2.09 -1.68
H -2.37 1.83 -0.43
H -0.81 1.26 2.16
H 0.52 2.39 1.82
H -0.99 2.54 0.94

Saddle point (Å), 46.3 kcal/mol above the start
C 1.63 -0.13 1.84
C 1.30 0.40 0.58
O 1.99 0.04 -0.42
C 0.88 -1.57 -0.92
C 0.54 -2.21 0.29
C -0.04 -0.64 -1.65
C -0.77 0.38 -0.75
C -1.35 1.48 -1.61
N 0.05 0.94 0.34
C -0.75 1.34 1.48
H 2.67 -0.41 1.98
H 1.08 0.13 2.73
H 1.72 -1.95 -1.48
H 1.04 -1.39 1.22
H 1.03 -3.15 0.49
H -0.51 -2.18 0.59
H -0.82 -1.21 -2.17
H 0.53 -0.11 -2.41
H -1.59 -0.16 -0.26
H -2.02 1.06 -2.37
H -0.55 2.02 -2.11
H -1.93 2.19 -1.02
H -1.16 0.48 2.02
H -0.15 1.93 2.17
H -1.58 1.96 1.14

Product (Å), -8.6 kcal/mol from the start
C 1.99 1.04 1.80
C 1.31 0.83 0.46
O 1.94 1.00 -0.58
C 0.22 -2.20 -1.13
C -0.36 -2.73 -0.05
C -0.00 -0.84 -1.70
C -0.70 0.17 -0.80
C -0.98 1.48 -1.54
N 0.01 0.44 0.46
C -0.81 0.43 1.66
H 3.05 1.15 1.60
H 1.62 1.94 2.28
H 0.91 -2.82 -1.70
H 1.82 0.20 2.47
H -0.14 -3.75 0.25
H -1.06 -2.18 0.55
H -0.62 -0.93 -2.60
H 0.95 -0.42 -2.02
H -1.66 -0.26 -0.49
H -1.61 1.29 -2.41
H -0.04 1.92 -1.87
H -1.49 2.19 -0.89
H -1.01 -0.58 2.01
H -0.32 0.98 2.46
H -1.76 0.93 1.46

Bond lengths, start to saddle to product (Å; atoms in order): O3-C4 1.43, 2.01, 3.68; C5-H14 1.09, 1.33, 4.44; C1-H14 3.32, 1.53, 1.09


CSC1C=[O+][BH2-]CC1 → CSC1CCBOC1 (hydrogen shift)

Start (Å)
B -1.55 -1.17 -0.22
C -0.68 -0.91 -1.54
C 0.64 -0.24 -1.18
C 0.40 1.09 -0.47
C -0.90 1.23 0.24
O -1.71 0.32 0.47
S 1.61 1.54 0.83
C 1.39 0.18 1.99
H -2.69 -1.50 -0.37
H -0.96 -1.79 0.64
H -1.23 -0.28 -2.26
H -0.48 -1.85 -2.05
H 1.20 -0.91 -0.52
H 1.29 -0.04 -2.04
H 0.46 1.94 -1.15
H -1.13 2.21 0.66
H 0.37 0.11 2.35
H 2.04 0.41 2.83
H 1.69 -0.77 1.55

Saddle point (Å), 15.2 kcal/mol above the start
B -1.90 -0.75 -0.57
C -0.65 -1.16 -1.46
C 0.60 -0.41 -0.97
C 0.17 0.92 -0.35
C -0.99 0.69 0.56
O -1.20 -0.44 1.06
S 1.40 1.78 0.67
C 1.91 0.48 1.81
H -2.35 0.36 -0.84
H -2.79 -1.47 -0.23
H -0.86 -0.89 -2.50
H -0.46 -2.23 -1.45
H 1.08 -1.01 -0.20
H 1.34 -0.23 -1.75
H -0.11 1.66 -1.10
H -1.54 1.57 0.92
H 1.06 -0.02 2.26
H 2.49 0.98 2.59
H 2.55 -0.26 1.32

Product (Å), -40.6 kcal/mol from the start
B -1.90 -1.41 -0.60
C -0.48 -1.59 -1.25
C 0.57 -0.64 -0.68
C -0.08 0.73 -0.46
C -1.23 0.64 0.54
O -2.19 -0.37 0.21
S 1.07 2.04 0.03
C 1.92 1.31 1.44
H -1.76 1.58 0.58
H -2.80 -2.17 -0.81
H -0.60 -1.41 -2.33
H -0.16 -2.63 -1.18
H 0.92 -1.02 0.28
H 1.44 -0.54 -1.32
H -0.47 1.09 -1.41
H -0.85 0.42 1.54
H 1.23 1.05 2.24
H 2.60 2.08 1.80
H 2.50 0.44 1.15

Changing bonds at start, saddle and product (Å; atoms numbered as listed): B1-H9 1.20, 1.23, 3.22; C5-H9 3.32, 1.97, 1.09


CC1=NC(N)(O)CC=C1O → CC1=NC(=O)CC=C1O.N (loss of ammonia)

Start (Å)
C 0.82 2.35 0.93
C 0.34 1.05 0.37
N -0.57 0.39 0.99
C -1.07 -0.82 0.35
N -1.73 -1.57 1.40
O -2.03 -0.48 -0.63
C 0.01 -1.60 -0.39
C 0.84 -0.70 -1.25
C 0.96 0.58 -0.88
O 1.68 1.54 -1.54
H 0.31 2.54 1.88
H 0.61 3.16 0.24
H 1.89 2.33 1.08
H -1.80 -2.55 1.17
H -1.24 -1.45 2.27
H -2.79 -0.16 -0.13
H -0.48 -2.37 -0.98
H 0.65 -2.10 0.35
H 1.34 -1.08 -2.13
H 2.04 1.16 -2.34

Saddle point (Å), 39.0 kcal/mol above the start
C 0.98 2.31 0.97
C 0.43 1.07 0.36
N -0.53 0.44 0.93
C -1.11 -0.68 0.19
N -1.92 -1.47 1.24
O -2.15 -0.33 -0.58
C -0.05 -1.55 -0.48
C 0.84 -0.67 -1.31
C 1.03 0.58 -0.90
O 1.82 1.51 -1.52
H 0.49 2.49 1.92
H 0.81 3.16 0.30
H 2.05 2.23 1.11
H -1.78 -2.47 1.25
H -1.84 -1.06 2.17
H -2.72 -1.02 0.49
H -0.57 -2.28 -1.11
H 0.54 -2.09 0.26
H 1.32 -1.06 -2.19
H 2.16 1.13 -2.34

Product (Å), 0.6 kcal/mol from the start
C 0.98 2.21 1.00
C 0.38 1.16 0.13
N -0.82 0.76 0.36
C -1.37 -0.21 -0.51
N -1.63 -1.92 1.94
O -2.57 -0.29 -0.63
C -0.44 -1.16 -1.21
C 0.86 -0.52 -1.57
C 1.22 0.61 -0.95
O 2.38 1.30 -1.15
H 0.26 2.50 1.76
H 1.26 3.08 0.40
H 1.89 1.85 1.46
H -1.64 -2.44 2.81
H -1.60 -0.94 2.17
H -2.54 -2.07 1.50
H -0.96 -1.55 -2.09
H -0.28 -2.00 -0.53
H 1.51 -0.99 -2.31
H 2.89 0.86 -1.84

Bond lengths, start to saddle to product (Å; atoms in order): C4-N5 1.44, 1.54, 2.99; O6-H16 0.96, 1.39, 2.78; N5-H16 2.33, 1.19, 1.01